Computed barriers and reaction energies (gas phase, electronic energies; relative to separate molecules; closed-shell steps only; machine-learned potential)

C[O:2][N:3]=C=[S:4].C[P:1]1CC1C#N>>C[P:1]1([O:2]C)([S:4]C#[N:3])CC1C#N
broken O2–N3; formed P1–O2, P1–S4
reaction energy -54.9 ± 0.8 kcal/mol, activation energy 21.5 ± 0.8 kcal/mol

O/C=C1\C[NH:1][O:2][SiH2:3]N1>>O/C=C1\C[NH:1][SiH:3]([OH:2])N1
broken N1–O2, Si3–H4; formed N1–Si3, O2–H4
reaction energy -71.2 ± 0.6 kcal/mol, activation energy 47.0 ± 2.2 kcal/mol

O/C=C1\C[NH:1]O[SiH2:2]N1>>O/C=C1\C[NH2+:1]O[SiH-:2]N1
broken Si2–H3; formed N1–H3
reaction energy 46.0 ± 0.6 kcal/mol, activation energy 60.6 ± 0.6 kcal/mol

O/[CH:1]=C1\CNO[SiH2][NH:2]1>>O[CH2:1]C1=[N:2][SiH2]ONC1
broken N2–H3; formed C1–H3
reaction energy -5.3 ± 0.6 kcal/mol, activation energy 62.5 ± 0.6 kcal/mol